Isomers, calculated energies in kcal/mol (electronic energies, gas phase; best shapes found; from a machine-learned potential, ±0.6 kcal/mol)

| isomer | energy |
|---|---|
| CCC(C)(CC=S)/N=N/C | 0.0 |
| C/C=C(\C)N1CCSN1C | 5.8 |
| C=CSN(C)/N=C(\C)CC | 10.1 |

| isomer | energy |
|---|---|
| C[C@@H]1CC[C@H](C)[C@H]1Br | 0.0 |
| C[C@@H]1[C@@H](C)[C@H](Br)[C@H]1C | 15.9 |
| C=C[C@@H](C)[C@H](Br)CC | 18.5 |